Computed reactions and barriers (gas phase, electronic energies; products apart; from a machine-learned potential, ±0.6 kcal/mol)

C/C(Cl)=N/C(=[CH2:1])[O:2][CH:3]=O>>C/C(Cl)=N/C([CH3:1])=[O:2].[O+]#[C-:3]
broken O2-C3, C3-H4; formed C1-H4
Ea = 39.9 kcal/mol   ΔE -12.3 kcal/mol

C/[C:2](Cl)=N/C(OC=O)=[CH2:1]>>C[C:2]1(Cl)N=C(OC=O)[CH2:1]1
formed C1-C2
Ea = 46.1 kcal/mol   ΔE +5.4 kcal/mol

C/C(Cl)=N/C(=[CH2:1])[O:2][CH:3]=O>>C/C(Cl)=N/C([CH2:1][CH:3]=O)=[O:2]
broken O2-C3; formed C1-C3
Ea = 47.1 kcal/mol   ΔE -8.9 kcal/mol

C=[C:1](/N=[C:2](/C)Cl)[O:3][CH:4]=O>>C=[C:1]=N[CH:2](C)Cl.O=[C:4]=[O:3]
broken C1-O3, C4-H5; formed C2-H5
Ea = 56.6 kcal/mol   ΔE -8.8 kcal/mol

C=C(/N=C(/C)Cl)[O:1][CH:2]=O>>C=C(/N=C(/C)Cl)[OH:1].[O+]#[C-:2]
broken O1-C2, C2-H3; formed O1-H3
Ea = 62.4 kcal/mol   ΔE +5.2 kcal/mol